Retro-[2+2] cycloaddition, calculated barrier and reaction energy (gas phase, no zero-point energy; products apart; closed-shell steps only; from a machine-learned potential)

(barrier, reaction energy; kcal/mol)
C=C(O)C1(C)CCC1=S → C=C(C)C(=C)O.C=C=S: 55.8 ± 0.6, 24.1 ± 0.6
CC(=S)C1=NOC1 → C=O.CC(=S)C#N: 40.7 ± 2.1, -25.5 ± 0.5
CC(C)[C@@]1(N)C[C@@H](O)N1 → C=C(N)C(C)C.N=CO: 51.8 ± 0.6, 4.9 ± 0.6
N=C[C@@H]1OC[C@@H]1C=O → C=O.N=C/C=C\C=O: 54.1 ± 2.1, 6.4 ± 0.6
C[C@@H]1CO[C@H]1SC=O → C/C=C/SC=O.C=O: 60.8 ± 2.1, 10.0 ± 0.6
C[C@@H]1CO[C@H]1SC=O → C=CC.O=CSC=O: 60.4 ± 0.6, 4.5 ± 0.6